Computed reactions, easiest found (gas phase, electronic energies; products apart)

Reactant: O=N[C@@]1(F)N[C@H]2C[C@]1(F)SS2
Product: O=N[C@@]1(F)N=CC[C@]1(F)SS
Barrier: 170 ± 4 kJ/mol
Reaction energy: 18 ± 3 kJ/mol

Reactant: O=N[C@@]1(F)N[C@H]2C[C@]1(F)SS2
Product: F.O=NC1=N[C@H]2C[C@]1(F)SS2
Barrier: 215 ± 3 kJ/mol
Reaction energy: 55 ± 9 kJ/mol

Reactant: FC1=C[C@@H](Cl)[C@@H]2CN12
Product: FC1=NC[C@@H]2[C@H](Cl)[C@H]12
Barrier: 161 ± 9 kJ/mol
Reaction energy: -55 ± 2 kJ/mol

Reactant: FC1=C[C@@H](Cl)[C@@H]2CN12
Product: FC1=N[C@H]2C[C@@H]1[C@H]2Cl
Barrier: 162 ± 9 kJ/mol
Reaction energy: 2 ± 2 kJ/mol

Reactant: FC1=C[C@@H](Cl)[C@@H]2CN12
Product: C=C/N=C(F)\C=C\Cl
Barrier: 183 ± 9 kJ/mol
Reaction energy: -24 ± 2 kJ/mol

Reactant: FC1=C[C@@H](Cl)[C@@H]2CN12
Product: Cl.FC1=CC=C2CN12
Barrier: 188 ± 3 kJ/mol
Reaction energy: 214 ± 2 kJ/mol

Reactant: FC1=C[C@@H](Cl)[C@@H]2CN12
Product: FC1=NCCC(Cl)=C1
Barrier: 188 ± 2 kJ/mol
Reaction energy: -116 ± 2 kJ/mol

Reactant: FC1=C[C@@H](Cl)[C@@H]2CN12
Product: FC1=NCC(Cl)C=C1
Barrier: 215 ± 9 kJ/mol
Reaction energy: -110 ± 2 kJ/mol

Reactant: FC1=C[C@@H](Cl)[C@@H]2CN12
Product: CC1N=C(F)C=C1Cl
Barrier: 232 ± 9 kJ/mol
Reaction energy: -117 ± 2 kJ/mol

Reactant: FC1=C[C@@H](Cl)[C@@H]2CN12
Product: FC1=NC=CC(Cl)C1
Barrier: 245 ± 2 kJ/mol
Reaction energy: -117 ± 2 kJ/mol